Calculated relative energies of isomers, kJ/mol (gas phase, electronic energies; best shapes found; from a machine-learned potential, ±2 kJ/mol)

| isomer | energy |
|---|---|
| C/C=C/OC(C)(C)[SiH2]Cl | 0 |
| CC(C(=O)Cl)C(C)(C)[SiH3] | 39 |
| C/C=C(\Cl)OC(C)(C)[SiH3] | 154 |

| isomer | energy |
|---|---|
| O=C(S)/C=C(\O)Cl | 0 |
| O=C(S)/C=C(/O)Cl | 42 |
| OC1(Cl)C=C(S)O1 | 167 |